Easiest reactions found, calculated (gas phase, no zero-point energy; reactants and products apart; closed-shell steps only; from a machine-learned potential)

product, barrier, reaction energy (kcal/mol)

Reactions of C=CC(=C=N)C(C)O
C/C=C(\C#N)C(C)O	39 ± 1	-27 ± 1  ([1,5] hydrogen shift)
C=CC#CN.CC=O	44 ± 1	27 ± 1  (loss of acetaldehyde)
C=C[C@]1([C@@H](C)O)C=N1	64 ± 1	18 ± 1
C=CC#CN.C=CO	64 ± 1	37 ± 1
C=C[C@]1(C=N)C[C@H]1O	67 ± 2	2 ± 1
C=CC=C=N.CC=O	71 ± 1	15 ± 1  (loss of acetaldehyde)
C.C=CC(=C=N)C=O	90 ± 1	8 ± 1  (loss of methane)

---

Reactions of C=C=NC(=O)C(=O)F
N#CCC(=O)F.[C-]#[O+]	34 ± 1	-27 ± 1  (loss of carbon monoxide)
C#C/N=C(\O)C(=O)F	36 ± 1	11 ± 1  ([1,5] hydrogen shift)
N#CCC(=O)C(=O)F	46 ± 1	-23 ± 1  ([1,3] shift of a group)
N#CCOC(F)=C=O	49 ± 1	30 ± 1  ([3,3] sigmatropic shift)

---

Reactions of C=C1OC(Cl)S1.NC=O
C[C@]1(OC=N)O[C@H](Cl)S1	45 ± 1	-8 ± 1  (addition)
C[C@]1(OC=N)O[C@@H](Cl)S1	48 ± 1	-5 ± 1  (addition)
C[C@]1(NC=O)O[C@H](Cl)S1	53 ± 1	-23 ± 1  (addition)
N=COC[C@H]1O[C@H](Cl)S1	65 ± 1	0 ± 1  (addition)

---

Reactions of C=C/N=N/N.CCN=S
C=CN(NN)S/N=C/C	19 ± 2	-18 ± 2  (addition)
C=CNN(N)S/N=C/C	24 ± 2	-15 ± 2  (addition)

---

Reactions of COC1=C=CCC(N)=N1
C#C/C(=N\C(=C)N)OC	24 ± 1	1 ± 1  (ring opening)
CC1=CCC(N)=NC1=O	38 ± 1	-70 ± 1  ([1,3] shift of a group)
COc1cccc(N)n1	41 ± 1	-69 ± 1
COC1=C=CCC(=N)N1	48 ± 1	1 ± 1  ([1,3] hydrogen shift)
C=CC#COC.N#CN	53 ± 1	25 ± 1  (retro-[4+2] cycloaddition)
COC1=NC(N)CC#C1	65 ± 1	22 ± 1  ([1,5] hydrogen shift)

---

Reactions of CC(=C=C(C)N(C)C=O)CS
C=NC=O.CC#CC(C)CS	65 ± 1	32 ± 1
CC1=C(C(C)N(C)C=O)SC1	68 ± 1	-12 ± 1
C=S.CC=C=C(C)N(C)C=O	80 ± 1	29 ± 1
CNC(C)=C=C(C)CS.[C-]#[O+]	82 ± 1	15 ± 1  (loss of carbon monoxide)
CC(=N\C=O)/C(C)=C(\C)CS	85 ± 1	-10 ± 1  ([1,3] shift of a group)

---

Reactions of CC(Br)NCO.C[C-]1[S+]2NC12C=O
CC1=C([C@H](O)OCN[C@@H](C)Br)NS1	35 ± 1	-8 ± 1

---

Reactions of C#CC(Cl)C(=C)CN
C=C(C=C=CCl)CN	53 ± 1	-4 ± 1  ([1,3] shift of a group)
C=C1CNC=CC1Cl	81 ± 1	-36 ± 1
C=C1C=C(CN)C1Cl	92 ± 2	-12 ± 1

---

Reactions of C=NC(C)=C=C=CC
CC1=NCC(C)C#C1	34 ± 1	9 ± 1  (ring closure (ring of 6))
C=NC(=C)C#CCC	59 ± 1	-8 ± 1  ([1,5] hydrogen shift)
CC=C=C1C/C1=N\C	67 ± 2	21 ± 1

---

Reactions of C=NC#CCl.FC1=CNCN1
F[C@]12CN=C=C(Cl)[C@H]1NCN2	14 ± 1	-41 ± 1  ([4+2] cycloaddition)
F[C@]12NCN[C@H]1CN=C=C2Cl	17 ± 1	-42 ± 1  ([4+2] cycloaddition)
FC1(CNC#CCl)C=NCN1	17 ± 1	-41 ± 1  (addition)
C=N[C][C@]1(Cl)[C@H]2NCN[C@]21F	18 ± 1	-18 ± 1  ([2+1] cycloaddition)
C=N/C(=C\Cl)C1NCN=C1F	21 ± 1	-65 ± 1  (addition)
C=N/C(=C\Cl)C1(F)C=NCN1	22 ± 1	-66 ± 1  (addition)
CN(C#CCl)C1NCN=C1F	26 ± 1	-35 ± 1  (addition)

---

Reactions of C[C@H](N)C1=C[C@H]1O
CC(N)/C=C/C=O	37 ± 1	-40 ± 1
C=C(C=O)C(C)N	38 ± 1	-40 ± 1
CC(N)=C1C=C1.O	65 ± 1	22 ± 1  (loss of water)
CC(N)/C=C\C=O	76 ± 1	-37 ± 1

---

Reactions of CCSP1CO1
C=[P+]([O-])SCC	38 ± 2	-9 ± 1  (ring opening)
C=C.SP1CO1	74 ± 1	27 ± 1  (loss of ethylene)